Isomers by computed energy, kJ/mol (electronic energies, gas phase; best shapes found; from a machine-learned potential)

| isomer | energy |
|---|---|
| CN(C)C1=NOCC1 | 0 |
| C/C=C(\N=O)N(C)C | 127 ± 2 |
| C=CC(N=O)N(C)C | 145 ± 2 |
| CN(C)[C@@H]1[C@@H]2CON21 | 210 ± 2 |
| CN(C)C1=CC[OH+][N-]1 | 254 ± 2 |

| isomer | energy |
|---|---|
| C/N=C(/CO)SNC | 0 |
| C/N=C(/COC)SN | 31 ± 2 |
| CN/C(=C/OC)SN | 57 ± 2 |
| C/N=C(/COC)[NH2+][S-] | 103 ± 2 |

| isomer | energy |
|---|---|
| CC(=S)OCC(C)Br | 0 |
| CC(=S)C(C)(Br)CO | 21 ± 3 |
| C[C@@]1(Br)CO[C@@]1(C)S | 69 ± 3 |

| isomer | energy |
|---|---|
| C=C(F)CC(C)=O | 0 |
| C=CC(O)C(=C)F | 79 ± 2 |
| C=CO/C=C(\C)F | 99 ± 2 |
| C=C(F)[C@@H]1O[C@@H]1C | 106 ± 2 |
| C[C@H]1O[C@@]2(F)C[C@@H]12 | 149 ± 2 |

| isomer | energy |
|---|---|
| Nc1ccc(C2=NOCC2)cc1 | 0 |
| C/C=C(\N=O)c1ccc(N)cc1 | 109 ± 4 |
| N=C1C=CC(C2=NOCC2)=CC1 | 111 ± 4 |
| C=CC(N=O)c1ccc(N)cc1 | 137 ± 4 |

| isomer | energy |
|---|---|
| O[C@@H]1C[C@@H]2[C@@H](S)[C@]2(CF)[C@@H]1F | 0 |
| C[C@H](C=S)[C@@H](CF)[C@H](F)C=O | 17 ± 3 |
| CC[C@@](C=S)(CF)[C@H](F)C=O | 19 ± 3 |
| C[C@@H]1[C@@H](S)[C@]1(CF)[C@H](F)C=O | 37 ± 3 |
| C[C@@H]1[C@@H](S)[C@]1(CF)/C(F)=C\O | 80 ± 3 |
| C[C@H](C=S)[C@@]1(CF)[C@H](F)[C@@H]1O | 98 ± 3 |

| isomer | energy |
|---|---|
| CO[C@@H]1CC=N[C@@]1(C#N)OC | 0 |
| [C-]#[N+][C@@](C#N)(OC)[C@@H](C)OC | 97 ± 3 |
| CO[C@]1(C#N)N2CC[C@@]21OC | 150 ± 3 |
| CO/C=C/C=N\C(=C=N)OC | 187 ± 3 |

| isomer | energy |
|---|---|
| CC(S)CNC(=O)P | 0 |
| CC(CN)SC(=O)P | 30 ± 2 |
| C[C@@H]1CN[C@](O)(P)S1 | 40 ± 2 |
| CC(CN)SC(O)=P | 63 ± 2 |

| isomer | energy |
|---|---|
| SC1=NOCC1 | 0 |
| S=C1CCON1 | 2 ± 2 |
| CCON=C=S | 67 ± 2 |
| C=CC(S)N=O | 122 ± 2 |
| S[C@@]12C[C@@H]1ON2 | 203 ± 2 |
| SN1[C]CCO1 | 212 ± 2 |
| SC1=CC[OH+][N-]1 | 241 ± 2 |

| isomer | energy |
|---|---|
| O[C@]12CBN1C[C@H](Cl)O2 | 0 |
| BC/C(O)=N/CC(=O)Cl | 83 ± 3 |
| BC[C@@]1(O)N=C[C@H](Cl)O1 | 102 ± 3 |
| BC/C(O)=N/C(Cl)C=O | 123 ± 3 |